NCC=C=O with 8 partners: lowest computed barriers found (electronic energies, gas phase; relative to separate molecules; machine-learned potential, ±2 kJ/mol)

barrier and reaction energy in kJ/mol
boron trifluoride → F[B-](F)(F)OC1=CC[NH2+]1   17   -35
N,N-dimethylvinylamine → CN(C)[C@@H]1CC(=O)[C@@H]1CN   36   -97
phosphaethene → [O-]C1=CC[NH2+]PC1   44   -42
vinyl alcohol → NCCC(=O)CC=O   90   -154
methyl vinyl ether → CO[C@@H]1CC(=O)[C@H]1CN   98   -106
methanethiol → CS/C(O)=C/CN   128   -88
hydrogen sulfide → NCCC(=O)S   140   -135
imidazole → NC/C=C(/O)C1N=CC=N1   153   +4